Calculated relative energies of isomers, kJ/mol (gas phase, no zero-point energy; best shapes found; ±2 kJ/mol)

| isomer | energy |
|---|---|
| CCC1(C(C)C)CS1 | 0 |
| CC(C)C1(C)CSC1 | 6 |
| C=C(CSC)C(C)C | 21 |

| isomer | energy |
|---|---|
| CC1COC(N)=C(Cl)C1 | 0 |
| C=C1[C@H](C)CO[C@@]1(N)Cl | 21 |
| C#CC(N)(Cl)OCCC | 177 |
| CCCOC1(Cl)[C-]=C[NH2+]1 | 397 |

| isomer | energy |
|---|---|
| C=CC(=S)C(=O)Br | 0 |
| O=C(Br)/C=C1\CS1 | 5 |
| O=C(Br)/C=C1/CS1 | 7 |
| C=C1SC1C(=O)Br | 28 |
| C=C(Br)C1SC1=O | 35 |
| C=C=C(S)C(=O)Br | 49 |
| C=C1S/C1=C(/O)Br | 134 |

| isomer | energy |
|---|---|
| CCC(=N)/C=C\POC | 0 |
| CCC(N)C1=CP1OC | 54 |
| CCC(N)=C=CPOC | 76 |
| CC/C([NH3+])=[C-]/C=P/OC | 259 |